Loss of water, calculated barrier and reaction energy (gas phase, no zero-point energy; products apart; closed-shell steps only; machine-learned potential)

(barrier, reaction energy; kcal/mol)
OCCCC#CCF | C=CCC#CCF.O | 72.8 ± 0.6 | 13.1 ± 0.6
NOC1(CNO)COCC1=O | N=CC1(ON)COCC1=O.O | 62.3 ± 0.8 | -25.3 ± 0.8
COC(=N)C(C)(O)Br | C=C(Br)C(=N)OC.O | 80.4 ± 0.6 | 18.4 ± 0.6
CSC(C)(C)CCO | C=CC(C)(C)SC.O | 70.0 ± 0.6 | 10.4 ± 0.6
CN(C)CC#CCC(=O)O | CN(C)CC#CC=C=O.O | 75.2 ± 0.7 | 34.0 ± 0.7
CC#CCCO | C=CC#CC.O | 68.7 ± 0.2 | 11.4 ± 0.2
NOC(N)O | N=CON.O | 52.7 ± 0.4 | 10.8 ± 0.3
OC1(S)COCSC1 | O.SC1=CSCOC1 | 73.3 ± 0.6 | 13.2 ± 0.6
O[C@@]12C[SiH2][C@@H](CN1)C2 | C1[SiH2]C2CN=C1C2.O | 70.4 ± 0.6 | 47.5 ± 0.6
CSC(C)(C)CCO | CC1(C)CCCS1.O | 97.8 ± 2.1 | -9.1 ± 0.6
O=C(O)C#CCC1CC1 | O.O=C=C=C=CC1CC1 | 77.4 ± 0.4 | 37.8 ± 0.4
CC#CCO | C=C=C=C.O | 74.0 ± 0.2 | 20.9 ± 0.2
O[C@@H]1C[C@H](Cl)[C@@](F)(Cl)C1 | F[C@]1(Cl)C=CC[C@@H]1Cl.O | 68.6 ± 0.6 | 12.5 ± 0.6
CNC(O)/C=C/SC | C/N=C/C=C/SC.O | 47.6 ± 0.6 | 4.5 ± 0.6
OCC#CCCF | C=C=C=CCF.O | 70.4 ± 0.5 | 19.7 ± 0.5